Isomers by computed energy, kcal/mol (electronic energies, gas phase; best shapes found; ±0.6 kcal/mol)

CC(=N)C(Br)=C=S < CC(=S)C(Br)=C=N < CC1=C(Br)C(=S)N1
0, 5, 9

C1=NO[C@@H]2CCO[C@H]12 < N=C=COCCC=O < O/N=C\C1C=CCO1 < O=N/C=C1\CCCO1 ≈ O=CCC1C=CNO1 < O=NCC1=CCCO1 < O=NCC1C=CCO1 < [C]1NO[C@@H]2CCO[C@H]12 < [C-]#[N+]OC1CCOC1
0, 11, 15, 16, 16, 26, 30, 37, 44

CC(Cl)C1=C(F)OCC1=S < CC(Cl)/C(C(=O)F)=C1/CS1 < CC(Cl)c1c(S)coc1F < C[C@@H](Cl)[C@@H]1C([S-])=C[O+]=C1F
0, 1, 2, 42

CN1N=CCNC1=O < CN1N=CCN1C=O < CN1N=CC=[NH+]C1[O-] < C/N=N/C1CN1C=O < CN1N=CCN2OC12
0, 35, 43, 48, 73

C\C(O)=N/C=C\C=C\F < C/C(O)=N/C=C\C=C\F < CC(=O)N1C=CC1CF < C=C(O)/N=C/C=C/CF < C=C(O)N1C=CC1CF < C/C(O)=[N+]1/C=C[C-]1CF
0, 1, 9, 12, 32, 61

CCC1=NC(C)(C=O)CC1 < CC1=NC2(CCC1O)CC2 < C[C@]12CC=C(CC[C@H]1O)N2 < C[C@@]12CCC(=N1)CC[C@H]2O
0, 18, 35, 38

COC(CN)OC=O < CO[C@@H]1OCO[C@@H]1N < COC1CNOCO1 < COCONCC=O < CO/C=C\NOCO < CO/C=C/NOCO
0, 10, 46, 55, 61, 62

OC1CCCN1Cl < ON1CCCC1Cl < ON1CCC(Cl)C1 < CCCC(Cl)N=O
0, 8, 12, 28

OCP1CCCC1 < CC1CP(C)CO1 < CP1CCCOC1 < C=CCP(C)CO
0, 1, 4, 16

CCC1=CC(CN)CS1 < CCC1=C(SC)CCN1 < CCC(=C=CCN)SC
0, 3, 31